Calculated reactions, lowest barriers found (electronic energies, gas phase; relative to separate molecules; products apart, ions in contact; closed-shell steps only)

From C[C@@H]1OC[C@@H]1C(F)=C=O
* C=COC/C=C(/F)C=O, activation energy 47 ± 1 kcal/mol, energy change -14 ± 1 kcal/mol
* CC1C=C(F)C(=O)CO1, activation energy 51 ± 1 kcal/mol, energy change -39 ± 1 kcal/mol
* C[C@@H]1OC(=O)[C@@]2(F)C[C@@H]12, activation energy 52 ± 1 kcal/mol, energy change -46 ± 1 kcal/mol
* C=CC(F)=C=O.CC=O, activation energy 62 ± 1 kcal/mol, energy change +2 ± 1 kcal/mol
* C=CC(CO)C(F)=C=O, activation energy 64 ± 1 kcal/mol, energy change -5 ± 1 kcal/mol

---

From C=C1C(C)P1C.O=C=C(Br)C=O
* C=C1O[C@@H](C(Br)=C=O)P(C)[C@@H]1C, activation energy 52 ± 1 kcal/mol, energy change -34 ± 1 kcal/mol

---

From CC1=C=C(C)SC(C)(CF)O1
* CC#CC(C)=O.CC(=S)CF, activation energy 23 ± 1 kcal/mol, energy change +6 ± 1 kcal/mol

---

From CC1=C(CC(O)=S)C1
* CC1=C(CC(=O)S)C1, activation energy 29 ± 1 kcal/mol, energy change -3 ± 1 kcal/mol
* C=C1CC1C.O=C=S, activation energy 36 ± 1 kcal/mol, energy change -19 ± 1 kcal/mol
* CC1=C(/C=C(\O)S)C1, activation energy 56 ± 1 kcal/mol, energy change +8 ± 1 kcal/mol
* CC1=C[C@@]12C[C@]2(O)S, activation energy 57 ± 1 kcal/mol, energy change +31 ± 1 kcal/mol

---

From CCCSONCO
* CCC=S.[O-][NH2+]CO, activation energy 31 ± 1 kcal/mol, energy change +25 ± 1 kcal/mol
* C=NOSCCC.O, activation energy 57 ± 1 kcal/mol, energy change +6 ± 1 kcal/mol
* C=CC.OCNOS, activation energy 60 ± 1 kcal/mol, energy change +29 ± 1 kcal/mol

---

From CCC(OC#CNC)C(=O)O
* CC/C=C(\[O-])O.C[NH+]=C=C=O, activation energy 24 ± 1 kcal/mol, energy change +23 ± 2 kcal/mol
* CC/C=C(/[O-])O.C[NH+]=C=C=O, activation energy 24 ± 1 kcal/mol, energy change +23 ± 2 kcal/mol
* CC[C@@H]1O[C][C@@H](NC)OC1=O, activation energy 37 ± 1 kcal/mol, energy change +10 ± 1 kcal/mol
* CC[C@@H]1O[C@@](O)([C]NC)C1=O, activation energy 51 ± 1 kcal/mol, energy change +9 ± 1 kcal/mol
* CCC(O[C]/C=N\C)C(=O)O, activation energy 71 ± 1 kcal/mol, energy change +19 ± 1 kcal/mol
* CCCOC#CNC.O=C=O, activation energy 80 ± 1 kcal/mol, energy change -7 ± 1 kcal/mol

---

From CN[C@@H](C#N)[C@H](C)CF
* C/N=C\C(C)CF.[C-]#[NH+], activation energy 51 ± 1 kcal/mol, energy change +42 ± 1 kcal/mol

---

From CNC(F)N(C)C
* C/N=C/N(C)C.F, activation energy 23 ± 1 kcal/mol, energy change +7 ± 1 kcal/mol
* CF.CN(C)C=N, activation energy 81 ± 1 kcal/mol, energy change +14 ± 1 kcal/mol

---

From CC(ON)C(C)(C)C=O
* C=CON.CC(C)=CO, activation energy 58 ± 1 kcal/mol, energy change +32 ± 1 kcal/mol
* C=C(C)C(C)ON.C=O, activation energy 79 ± 1 kcal/mol, energy change +31 ± 1 kcal/mol
* CC(C)C(C)ONC=O, activation energy 87 ± 1 kcal/mol, energy change -9 ± 1 kcal/mol

---

From O=C(OC(=S)S)C1(F)CO1
* O=C(O)C1(F)CO1.S=C=S, activation energy 16 ± 1 kcal/mol, energy change -19 ± 1 kcal/mol
* O=C1OC(=S)SCC1(O)F, activation energy 51 ± 1 kcal/mol, energy change -37 ± 1 kcal/mol

---

From BrC#CC1CS1.CC(=O)N1SS1
* C=CC#CBr.CC(=O)N1SS1=S, activation energy 21 ± 1 kcal/mol, energy change -4 ± 1 kcal/mol

---

From C=NN(OC)C(C)O
* CC=O.[CH2-]/[NH+]=N\OC, activation energy 34 ± 1 kcal/mol, energy change +30 ± 1 kcal/mol
* C/N=N/C(C)O.C=O, activation energy 36 ± 1 kcal/mol, energy change -18 ± 1 kcal/mol
* C/N=N\OC.CC=O, activation energy 42 ± 1 kcal/mol, energy change +3 ± 1 kcal/mol
* C#[N+][N-]C(C)O.CO, activation energy 50 ± 1 kcal/mol, energy change +12 ± 1 kcal/mol
* C=[N+]=NC(C)O.C[O-], activation energy 51 ± 2 kcal/mol, energy change +48 ± 2 kcal/mol
* C=CN(N=C)OC.O, activation energy 68 ± 1 kcal/mol, energy change +18 ± 1 kcal/mol